Loss of formic acid, calculated barrier (gas phase, no zero-point energy; closed-shell steps only; ±0.8 kcal/mol)

(barrier; kcal/mol)
- CC/C(S)=C/C(C)(C)C(O)O → CC/C(S)=C/C(C)C.O=CO: 81.8
- C=C1C(=S)CC1(C)C(O)O → C=C1C(=S)CC1C.O=CO: 81.8
- C/C=C(\F)C(F)(CC)C(O)O → C/C=C(\F)C(F)CC.O=CO: 83.4
- C=C1C(=S)CC1(C)C(O)O → CC1=C(C)C(=S)C1.O=CO: 42.3
- CC/C(S)=C/C(C)(C)C(O)O → CCC(S)C=C(C)C.O=CO: 44.0